Easiest reactions found, calculated (gas phase, electronic energies; products apart; machine-learned potential, ±0.7 kcal/mol)

reaction, barrier, reaction energy (kcal/mol)
C[C@@H](C(=O)OCF)[C@@H](O)S -> CC(C=S)C(=O)OCF.O | 38.6 | +14.6
C[C@@H](C(=O)OCF)[C@@H](O)S -> CC(C=O)C(=O)OCF.S | 50.1 | +13.8
C[C@@H](C(=O)OCF)[C@@H](O)S -> C[C@H]1C(=O)S[C@@H]1O.OCF | 51.3 | +21.1
C[C@@H](C(=O)OCF)[C@@H](O)S -> C/C(=C/S)C(=O)OCF.O | 64.9 | +9.4
C[C@@H](C(=O)OCF)[C@@H](O)S -> CCC(=O)OCF.OC=S | 75.5 | +10.0
C[C@@H](C(=O)OCF)[C@@H](O)S -> C/C(=C(/O)OCF)C(O)S | 78.5 | +24.6